Isomers, calculated energies in kcal/mol (gas phase, no zero-point energy; best shapes found; machine-learned potential, ±0.6 kcal/mol)

| isomer | energy |
|---|---|
| CSC(=S)CC(C)O | 0 |
| C[C@H](O)[C@H](C)C(=S)S | 1 |
| CS/C(S)=C/C(C)O | 12 |
| CS[C@H](S)[C@@H]1O[C@H]1C | 24 |
| C[SH+]/C([S-])=C/C(C)O | 40 |

| isomer | energy |
|---|---|
| CC(C)C/C(O)=C/P(C)C | 0 |
| CC(C)C/C=C(\O)P(C)C | 6 |
| CP(C)C[C@@]1(O)C[C@H](C)C1 | 11 |